Isomers by computed energy, kcal/mol (gas phase, no zero-point energy; best shapes found; ±0.5 kcal/mol)

| isomer | energy |
|---|---|
| CC/C(=[NH+]\[S-])C(C)(C)O | 0.0 |
| CC/C(=[NH+]/[S-])C(C)(C)O | 1.2 |
| C/C=C(\NS)C(C)(C)O | 6.1 |
| CCC1(NS)OC1(C)C | 13.7 |

| isomer | energy |
|---|---|
| CC(C)=C1CCCC1[SiH3] | 0.0 |
| CC(C)[C@]12CCC[C@H]1[SiH2]2 | 12.6 |
| C=CC/C(=C\[SiH3])C(C)C | 18.5 |

| isomer | energy |
|---|---|
| CB1N=CCCO1 | 0.0 |
| CC1C=NCBO1 | 25.5 |
| B1CN=CCCO1 | 32.2 |
| C=NC1BOCC1 | 32.9 |
| [C-]#[N+]CBOCC | 41.7 |

| isomer | energy |
|---|---|
| CC1=CCOC=N1 | 0.0 |
| C[C@@H]1N=C[C@H]1C=O | 19.5 |
| C=C1N=CC1CO | 30.6 |
| CC1=N[C@H]2OC[C@@H]12 | 35.2 |
| C=C1N[C@H]2OC[C@@H]12 | 36.5 |